Calculated reactions, lowest barriers found (gas phase, electronic energies; from a machine-learned potential, ±0.6 kcal/mol)

product, reaction energy, barrier (kcal/mol)

CC(=C/O)/N=C/C[SiH3]
C/C(C=O)=N/CC[SiH3]	5.6	40.1  ([1,5] hydrogen shift)
C/C(CO)=N/C1C[SiH2]1	23.4	57.3
CC(C=O)/N=C/C[SiH3]	1.1	73.9
C/C(=C/O)N1CC[SiH2]1	-8.2	78.8